Ring closure (ring of 4), calculated (gas phase, electronic energies; closed-shell steps only; machine-learned potential, ±0.6 kcal/mol)

(barrier, reaction energy; kcal/mol)
C=C=C(C)C(=C)SN | C=C1CC(SN)=C1C | 33.4 | -7.0
C=C(N)/C(=C\O)CCl | NC1=C(CCl)C(O)C1 | 54.3 | 10.2
C=C(CC)/N=C(\Br)OC | CCC1=NC(Br)(OC)C1 | 44.4 | 6.6
C=C(C#N)N(C)CC | CCN(C)C1=C=NC1 | 79.6 | 74.8
C=NC(=C=O)CO | O=C1CN=C1CO | 30.3 | -4.2
C=NC(=C=O)C(=C)C | C=C(C)C1=NCC1=O | 24.6 | -8.2